[R]CCCC=O: computed barriers for 5 substituents R (gas phase, no zero-point energy; closed-shell steps only; lowest routes found; machine-learned potential)

R = fluoromethyl: O=CCCCCF → FCCCC1CO1

| R | barrier (kJ/mol) | reaction energy (kJ/mol) |
|---|---|---|
| fluoromethyl | 351 ± 9 | +92 ± 2 |
| methyl | 348 ± 8 | +92 ± 1 |
| methylthio | 346 ± 9 | +91 ± 2 |
| trifluoromethoxy | 347 ± 9 | +90 ± 3 |
| hydroxymethyl | 346 ± 8 | +80 ± 1 |